Easiest reactions found, calculated (electronic energies, gas phase; reactants and products apart; closed-shell steps only; machine-learned potential)

**C=C(C)C(Cl)(CC)OCC**

| product | reaction energy (kcal/mol) | barrier (kcal/mol) |
|---|---|---|
| C=C(C)/C(=C/C)OCC.Cl | 17.2 ± 0.7 | 32.9 ± 0.7 |
| C=C.CCOC(Cl)=C(C)C | 28.1 ± 0.7 | 66.9 ± 0.7 |

**CCP(S)CS.ClC1N=CS1**

| product | reaction energy (kcal/mol) | barrier (kcal/mol) |
|---|---|---|
| CCP(S)CS[C@H]1N[C@H](Cl)S1 | -16.1 ± 0.8 | 30.5 ± 0.8 |
| CCP(S)CSC(S)/N=C/Cl | -20.3 ± 0.8 | 46.5 ± 0.8 |
| CCP(CS)SC(S)/N=C/Cl | -19.0 ± 0.8 | 48.7 ± 0.8 |

**C/C(=N/C#C/C=C/S)OC=O**

| product | reaction energy (kcal/mol) | barrier (kcal/mol) |
|---|---|---|
| CC(=O)N=C=C(C=O)/C=C/S | -15.4 ± 0.8 | 28.4 ± 0.8 |

**CN/C(C)=C1/OC=C1C#CS**

| product | reaction energy (kcal/mol) | barrier (kcal/mol) |
|---|---|---|
| CNC(C)=C=C(C#CS)C=O | -11.1 ± 0.8 | 30.8 ± 0.8 |
| CN/C(C)=C1/OC=C1C1=CS1 | 17.4 ± 0.8 | 40.1 ± 0.8 |
| C/N=C(\C)[C-]1[O+]=CC1C#CS | 43.0 ± 2.1 | 61.1 ± 0.9 |

**C=C=C(CC=C)OPN**

| product | reaction energy (kcal/mol) | barrier (kcal/mol) |
|---|---|---|
| C=C=C1CCCP(N)O1 | -25.9 ± 0.6 | 41.1 ± 0.6 |
| C=C=C(O)CC=C.N=P | 45.7 ± 0.6 | 57.1 ± 0.6 |
| C=CC1C(C)=C1OPN | 15.8 ± 0.6 | 75.8 ± 2.1 |
| NPOC1=CCCC=C1 | -35.1 ± 0.6 | 78.6 ± 2.1 |

**CCc1c(C)noc1N**

| product | reaction energy (kcal/mol) | barrier (kcal/mol) |
|---|---|---|
| CC/C(C(N)=O)=C1\CN1 | 5.6 ± 0.6 | 59.3 ± 0.6 |
| C.C=C1C(=N)ON=C1C | 29.1 ± 0.6 | 77.0 ± 0.6 |
| CCC1C(=N)ON=C1C | 8.1 ± 0.6 | 81.7 ± 0.6 |
| CCC(=C=N)C(C)N=O | 56.7 ± 0.6 | 120.7 ± 0.6 |

**C/N=C(\C[SiH3])OC(C)S**

| product | reaction energy (kcal/mol) | barrier (kcal/mol) |
|---|---|---|
| C/[NH+]=C(\C[SiH3])OC(C)[S-] | 11.7 ± 0.6 | 12.9 ± 0.6 |
| C/N=C(/O)C[SiH3].CC=S | 15.9 ± 0.6 | 47.5 ± 0.6 |
| CC(S)N(C)C(=O)C[SiH3] | -14.7 ± 0.6 | 51.8 ± 0.6 |
| C=NC(=C)OC(C)S.[SiH4] | 41.4 ± 0.6 | 64.6 ± 0.6 |
| C/[NH+]=C(\C[SiH2-])OC(C)S | 39.3 ± 0.6 | 66.3 ± 0.6 |
| CC=S.CNC(=O)C[SiH3] | 2.9 ± 0.6 | 69.5 ± 0.6 |
| C.C/N=C(\C[SiH3])OC=S | 18.3 ± 0.6 | 94.2 ± 2.1 |

**CCC(=C=S)N(C)SC**

| product | reaction energy (kcal/mol) | barrier (kcal/mol) |
|---|---|---|
| C=NSC.CCC#CS | 26.1 ± 0.6 | 51.1 ± 2.1 |

**C1CC2CC2=N1.N#CN=C=O**

| product | reaction energy (kcal/mol) | barrier (kcal/mol) |
|---|---|---|
| N#C/N=C1/OC1CN=C1CC1 | 2.7 ± 0.8 | 63.8 ± 0.8 |

**CO/C=C(\F)N=C=C=O**

| product | reaction energy (kcal/mol) | barrier (kcal/mol) |
|---|---|---|
| O=C=C/N=C(\F)C1CO1 | -24.3 ± 0.7 | 79.3 ± 0.6 |

**CC#CCSC.O=C=C=CCS**

| product | reaction energy (kcal/mol) | barrier (kcal/mol) |
|---|---|---|
| CSC=C=C(C)C(C=C=O)CS | -38.4 ± 0.8 | 21.1 ± 0.8 |
| C=C=C(CSC)OC=C=CCS | -0.8 ± 0.8 | 52.0 ± 0.8 |

**CCC(O)COCOC**

| product | reaction energy (kcal/mol) | barrier (kcal/mol) |
|---|---|---|
| C=O.CCC(O)COC | 14.6 ± 0.4 | 78.8 ± 0.4 |
| C.C=O.CCC(O)C=O | 13.2 ± 0.4 | 91.3 ± 0.4 |
| CC.COCOCC=O | 15.0 ± 0.4 | 93.8 ± 0.4 |
| CCC(C)O.COC=O | -13.2 ± 0.4 | 94.7 ± 0.5 |
| CCC=O.COCOC | 14.2 ± 0.4 | 103.7 ± 0.4 |